Isomers, calculated energies in eV (gas phase, no zero-point energy; best shapes found; ±0.03 eV)

O=C(S)CCC(=S)OCCl < O=C(S)C/C=C(\S)OCCl < OC(=S)C/C=C(\S)OCCl
0.00, 0.77, 0.88

---

C#CC#CC(C)/C(CC)=N/O < C#CC#C[C@H](C)[C@H](CC)N=O < C#CC#C[C@@H]1CN(O)[C@H]1CC < C#CC#CC(CCC)CN=O
0.00, 0.74, 0.77, 0.86

---

C=CC(N)=C=C=CS < C=C=C=C(N)C(=C)S < C=CC(N)=C=C1CS1 < C=C=C(N)/C=C1\CS1 < C=C=C(N)C#CCS
0.00, 0.02, 0.04, 0.09, 0.58

---

CCSC/C=C1/CCC1N < CCSCC#CC(N)CC < CCSC/C=C1/NC1CC
0.00, 0.25, 0.54